Easiest reactions found, calculated (gas phase, electronic energies; products in contact; closed-shell steps only; machine-learned potential)

reaction, barrier, reaction energy (kcal/mol)
CP(C)(=O)CCCBr>>CP1(C)(O)CCC1Br  58.3 ± 0.6  42.8 ± 0.6
CP(C)(=O)CCCBr>>CP(C)(O)=CCCBr  58.5 ± 0.6  36.6 ± 0.6
CP(C)(=O)CCCBr>>C=P(C)(O)CCCBr  58.5 ± 0.6  36.6 ± 0.6
CP(C)(=O)CCCBr>>C[P+]1(C)CCCO1.[Br-]  59.7 ± 0.6  17.9 ± 0.6
C=CN(O)/C(C)=N\SC>>C=C[N-]/C(C)=N\[S+](C)O  40.6 ± 2.1  -20.1 ± 0.6
O=CC1=C=C(O)OCCC1>>O=CC1=CC(=O)OCCC1  22.6 ± 0.4  -42.9 ± 0.4
O=CC1=C=C(O)OCCC1>>O=C=C=C(C=O)CCCO  44.0 ± 0.4  -0.4 ± 0.4
O=CC1=C=C(O)OCCC1>>OC1=C2C(=CCCO1)C2O  66.5 ± 2.1  17.7 ± 0.4